Lowest calculated barriers found (gas phase, no zero-point energy; products apart; from a machine-learned potential, ±0.6 kcal/mol)

From C=CCOC(N)(F)C=C
→ C=CCOC(=N)C=C.F: barrier 35.4 kcal/mol, energy change 6.6 kcal/mol  (loss of hydrogen fluoride)
→ NC1(F)CCCC=CO1: barrier 45.5 kcal/mol, energy change -21.6 kcal/mol
→ C/C=C(\N)F.C=CC=O: barrier 50.0 kcal/mol, energy change 10.0 kcal/mol
→ C=C[C@@]1(F)N[C@@H](C)CO1: barrier 60.2 kcal/mol, energy change -15.2 kcal/mol
→ C=CC(=N)F.C=CCO: barrier 60.6 kcal/mol, energy change 14.2 kcal/mol
→ C=C[C@@]1(F)N[C@H](C)CO1: barrier 66.4 kcal/mol, energy change -14.8 kcal/mol

* * *

From CSC(=O)C(N)=O
→ CSC(=O)C(=N)O: barrier 50.7 kcal/mol, energy change 13.6 kcal/mol  ([1,3] hydrogen shift)
→ CSC1(O)NC1=O: barrier 62.1 kcal/mol, energy change 53.7 kcal/mol
→ COC(=S)C(N)=O: barrier 66.9 kcal/mol, energy change 18.1 kcal/mol  ([1,3] shift of a group)

* * *

From CS[C@@H]1C[Si@@H]1F
→ C[SiH](F)CC=S: barrier 39.4 kcal/mol, energy change -29.0 kcal/mol
→ C=C([SiH2]F)SC: barrier 65.3 kcal/mol, energy change -14.2 kcal/mol
→ CS.F[SiH]1C=C1: barrier 69.3 kcal/mol, energy change 24.2 kcal/mol  (loss of methanethiol)
→ C[Si@@H](F)[C@H]1CS1: barrier 76.6 kcal/mol, energy change -29.2 kcal/mol

* * *

From CCCC1(F)CC=C1O
→ C=C/C(O)=C(/F)CCC: barrier 35.9 kcal/mol, energy change -7.1 kcal/mol  (ring opening)
→ CC/C=C1/CC=C1O.F: barrier 61.4 kcal/mol, energy change 14.3 kcal/mol  (loss of hydrogen fluoride)
→ CCCC(F)CC=C=O: barrier 76.8 kcal/mol, energy change -11.5 kcal/mol